Lowest calculated barriers found (gas phase, electronic energies; reactants and products apart; closed-shell steps only)

# O=C1CC2SN12
* [O-]C1=S2#[N+]C2C1, barrier 32.1 ± 0.4 kcal/mol, energy change +25.1 ± 0.4 kcal/mol
* O=C1CC=[N+]1[S-], barrier 32.9 ± 0.4 kcal/mol, energy change +0.9 ± 0.4 kcal/mol
* C=CSN=C=O, barrier 33.2 ± 0.4 kcal/mol, energy change -21.2 ± 0.4 kcal/mol
* O=C1CN1C=S, barrier 50.2 ± 2.0 kcal/mol, energy change +1.1 ± 0.4 kcal/mol

# COC/C=C(\F)CS
* C=CC(F)CS.C=O, barrier 51.6 ± 0.6 kcal/mol, energy change +10.2 ± 0.6 kcal/mol
* COCCC1(F)CS1, barrier 55.7 ± 0.6 kcal/mol, energy change -2.9 ± 0.6 kcal/mol
* C=CC(F)(CS)OC, barrier 66.1 ± 0.6 kcal/mol, energy change -8.9 ± 0.6 kcal/mol
* C=C(F)/C=C/OC.S, barrier 70.8 ± 0.6 kcal/mol, energy change +11.9 ± 0.6 kcal/mol
* C=C=C(F)CS.CO, barrier 73.9 ± 0.6 kcal/mol, energy change +32.0 ± 0.6 kcal/mol
* COCC=C=CS.F, barrier 74.6 ± 0.6 kcal/mol, energy change +26.1 ± 0.6 kcal/mol
* C=C/C(F)=C/S.CO, barrier 78.2 ± 0.6 kcal/mol, energy change +11.3 ± 0.6 kcal/mol

# CCCC(C)(S)Br
* Br.CCCC(C)=S, barrier 37.6 ± 0.5 kcal/mol, energy change +15.4 ± 0.5 kcal/mol
* Br.C=C(S)CCC, barrier 38.0 ± 0.5 kcal/mol, energy change +19.4 ± 0.5 kcal/mol
* Br.CC/C=C(/C)S, barrier 38.6 ± 0.5 kcal/mol, energy change +17.3 ± 0.5 kcal/mol
* CC[C@@H](Br)[C@@H](C)S, barrier 58.0 ± 0.5 kcal/mol, energy change -1.8 ± 0.5 kcal/mol
* CC/C=C(\C)Br.S, barrier 70.3 ± 2.1 kcal/mol, energy change +20.1 ± 0.5 kcal/mol
* C=C(Br)CCC.S, barrier 71.2 ± 2.1 kcal/mol, energy change +20.7 ± 0.5 kcal/mol

# CN(C)CCS.NC/C=C/[SiH3]
* CN(C)CCSC([SiH3])CCN, barrier 51.5 ± 0.8 kcal/mol, energy change -20.9 ± 0.8 kcal/mol
* CN(C)C[C@@H](S)[C@@H](CN)C[SiH3], barrier 79.5 ± 0.8 kcal/mol, energy change -22.9 ± 0.8 kcal/mol

# C=CC(C)(C)C(C)(N)N
* C=C(N)N.CC=C(C)C, barrier 56.4 ± 0.6 kcal/mol, energy change +13.6 ± 0.6 kcal/mol
* C[C@@H]1N[C@@](C)(N)C1(C)C, barrier 71.6 ± 0.6 kcal/mol, energy change +1.2 ± 0.6 kcal/mol
* C.C=CC(C)(C)C(=N)N, barrier 87.9 ± 0.6 kcal/mol, energy change +5.1 ± 0.6 kcal/mol

# CC(S)/N=C(\F)OCO
* C=O.CC(S)NC(=O)F, barrier 16.3 ± 0.6 kcal/mol, energy change -2.1 ± 0.6 kcal/mol
* C=O.CC(S)N=C=O.F, barrier 38.2 ± 0.6 kcal/mol, energy change +15.8 ± 0.6 kcal/mol
* C=O.CC(S)/N=C(/O)F, barrier 49.7 ± 0.6 kcal/mol, energy change +17.8 ± 0.6 kcal/mol

# CCC(/C(C)=C/CP)=C(/C)O
* CCC1=C(C)[C@@H](CP)[C@]1(C)O, barrier 37.4 ± 0.8 kcal/mol, energy change +4.8 ± 0.8 kcal/mol
* C.C=C(C(C)=O)/C(C)=C/CP, barrier 64.7 ± 0.8 kcal/mol, energy change +9.1 ± 0.8 kcal/mol
* C.CCC(=C=O)/C(C)=C/CP, barrier 90.6 ± 0.8 kcal/mol, energy change +13.3 ± 0.8 kcal/mol

# C/C=C/S[SiH3].FC1=CC1Cl
* CC1[CH-][S+]([SiH3])C2C(Cl)C12F, barrier 21.6 ± 0.7 kcal/mol, energy change +1.5 ± 0.7 kcal/mol
* C=C[C@@H](S[SiH3])[C@@]1(F)C[C@@H]1Cl, barrier 27.2 ± 0.7 kcal/mol, energy change -46.7 ± 0.7 kcal/mol
* C=C[C@@H](S[SiH3])[C@@H]1[C@@H](F)[C@H]1Cl, barrier 28.3 ± 0.7 kcal/mol, energy change -44.2 ± 0.7 kcal/mol
* C/C=C/S[SiH2][C@@H]1[C@@H](F)[C@H]1Cl, barrier 36.4 ± 0.7 kcal/mol, energy change -55.1 ± 0.7 kcal/mol

# C/C(F)=C/S.CC1NPCO1
* C[C@@H]1OCPN1[C@](C)(F)CS, barrier 53.8 ± 0.8 kcal/mol, energy change -16.8 ± 0.8 kcal/mol

# C=C(C)C(Cl)(Cl)NN
* C=C(C)/C(Cl)=N/N.Cl, barrier 18.4 ± 0.6 kcal/mol, energy change -1.8 ± 0.6 kcal/mol
* C=C(C)C(N)(Cl)NCl, barrier 56.2 ± 0.6 kcal/mol, energy change -0.4 ± 0.6 kcal/mol
* CC(C)=C(Cl)N=N.Cl, barrier 57.7 ± 0.6 kcal/mol, energy change +8.3 ± 0.6 kcal/mol
* CC(C)=C(Cl)Cl.N=N, barrier 58.2 ± 0.6 kcal/mol, energy change +20.2 ± 0.6 kcal/mol

# C=C(C=[N+](C)C)[N+](=O)[O-]
* CN(C)/C=C1\CO[N+]1=O, barrier 36.5 ± 0.6 kcal/mol, energy change +6.4 ± 0.6 kcal/mol
* CN(C)/C=C1/CO[N+]1=O, barrier 38.1 ± 0.7 kcal/mol, energy change +8.7 ± 0.6 kcal/mol
* C=C(/C=N\C)[N+](=O)OC, barrier 88.2 ± 0.6 kcal/mol, energy change +34.6 ± 0.6 kcal/mol

# C=C=C1CC(C)S1
* C=CCC(=S)C=C, barrier 59.3 ± 2.1 kcal/mol, energy change -11.3 ± 0.5 kcal/mol